Lowest calculated barriers found (gas phase, electronic energies; reactants and products apart; closed-shell steps only; from a machine-learned potential)

# O=c1[nH]sc(=O)o1

| product | barrier (kJ/mol) | reaction energy (kJ/mol) | kind |
|---|---|---|---|
| O=c1oc(O)ns1 | 208 ± 2 | 15 ± 2 | [1,3] hydrogen shift |

---

# C=NC(C#CC)(C=N)OC

| product | barrier (kJ/mol) | reaction energy (kJ/mol) | kind |
|---|---|---|---|
| C#N.CC=C=C(C=N)OC | 169 ± 3 | -2 ± 3 | loss of hydrogen cyanide |
| C=O.CC#C/C(C=N)=N/C | 191 ± 3 | 41 ± 3 | loss of formaldehyde |
| C=NC(=C=CC)C=N.C=O | 202 ± 3 | 28 ± 3 | loss of formaldehyde |
| C/C=C1/C=NC1(C=N)OC | 397 ± 3 | -57 ± 3 |  |

---

# B/C=C/C(C)S.ClN1NC2=C1OO2

| product | barrier (kJ/mol) | reaction energy (kJ/mol) | kind |
|---|---|---|---|
| B[C@@H](/C=C(/C)S)[C@@]12NN(Cl)[C@@H]1OO2 | 13 ± 4 | -383 ± 4 | addition |

---

# CC1C2=C(F)ON1CCO2

| product | barrier (kJ/mol) | reaction energy (kJ/mol) | kind |
|---|---|---|---|
| C[C@@H]1N2CCO[C@@]12C(=O)F | 44 ± 9 | -349 ± 3 | [1,3] shift of a group |
| C[C@@H]1N2CCO[C@]12C(=O)F | 56 ± 9 | -343 ± 3 | [1,3] shift of a group |
| C[C@@H]1C(=O)[C@@]2(F)CCN1O2 | 156 ± 9 | -276 ± 3 | [1,3] shift of a group |

---

# CC(C)(CF)C(F)=C=S

| product | barrier (kJ/mol) | reaction energy (kJ/mol) | kind |
|---|---|---|---|
| C[C@@]1(CF)C[C@@]1(F)C=S | 199 ± 9 | -7 ± 3 |  |
| CC1(C)CC1(F)C(F)=S | 237 ± 9 | -35 ± 3 |  |
| C=C(C)CF.FC#CS | 285 ± 3 | 210 ± 3 |  |
| CC(C)=CF.FC#CS | 294 ± 3 | 200 ± 3 |  |

---

# C=C(C)[N+](C)(C)[B-](F)(F)F

| product | barrier (kJ/mol) | reaction energy (kJ/mol) | kind |
|---|---|---|---|
| C=C(C)F.CN(C)B(F)F | 304 ± 3 | 143 ± 3 |  |
| C=C(C)N(C)B(F)F.CF | 345 ± 3 | 153 ± 3 | loss of fluoromethane |